Isomers, calculated energies in kcal/mol (electronic energies, gas phase; best shapes found; ±0.6 kcal/mol)

C=C=C(C=O)C(O)CF  0.0
C=C1OC(CF)/C1=C/O  5.0
C#C/C(=C\O)C(O)CF  6.4